Ring opening, calculated (gas phase, no zero-point energy; closed-shell steps only; from a machine-learned potential)

reaction energy in kJ/mol
N[C@H]1C(=O)[C@]12CCO2>>[NH2+]=C/C([O-])=C1/CCO1  -72 ± 9
O=C=C(Br)C1=CCC1>>C=CC(=C)C(Br)=C=O  -28 ± 2
C/C=C1/C(Br)=CC1C>>CC=C=C(Br)/C=C/C  18 ± 2
C#COC1=C(CC)ON1>>C#COC(=N)C(=O)CC  -309 ± 3
CC1N=N/C1=C(/N)C=N>>C/C=N/N=C=C(N)C=N  37 ± 3
C=C1N=C=CC(C)=C1OCC>>C=C=C(OCC)/C(C)=C\C#N  -103 ± 9
C[C@](O)(CO)[C@@]1(C)ON2S[C@@H]21>>C[C@@]1([C@@](C)(O)CO)[CH-][S+]=NO1  -1 ± 3
O=C1OC2=C1NC2>>O=C=C1NCC1=O  -224 ± 2
C[C@]1(F)N[C@]1(O)Br>>C[C-](F)/[NH+]=C(\O)Br  135 ± 2
NC#CC1=CCO1>>C=CC(=O)C#CN  -116 ± 2